Lowest calculated barriers found (electronic energies, gas phase; ±0.6 kcal/mol)

From C[SiH2]SC(N)(F)C=S

| product | reaction energy (kcal/mol) | barrier (kcal/mol) |
|---|---|---|
| C[SiH2][NH2+]C(F)([S-])C=S | 16.8 | 19.4 |
| C[SiH]([S-])[SH+]/C=C(\N)F | -7.8 | 21.5 |